Calculated relative energies of isomers, kcal/mol (gas phase, no zero-point energy; best shapes found; machine-learned potential, ±0.5 kcal/mol)

isomer,energy
O=C(CCc1ccccc1)C1CC1,0
C/C=C/[C@@H]1O[C@H]1Cc1ccccc1,19
C=CC[C@@H]1O[C@H]1Cc1ccccc1,23
c1ccc(C[C@@H]2O[C@H]2C2CC2)cc1,27